Calculated reactions, lowest barriers found (electronic energies, gas phase; reactants and products apart; closed-shell steps only)

Reactions of O=C1C=CSC1.O=Cc1ccco1
1. OC(OC1=C=CSC1)c1ccco1; ΔE 45.6 ± 0.9 kcal/mol, barrier 48.5 ± 0.9 kcal/mol
2. O=CC1(C2=CSCC2=O)C=CCO1; ΔE -2.0 ± 0.9 kcal/mol, barrier 61.0 ± 0.9 kcal/mol
3. O=C[C@]12OC=C[C@H]1[C@H]1C=C(CS1)O2; ΔE 58.8 ± 0.9 kcal/mol, barrier 69.0 ± 0.9 kcal/mol
4. O=CC1=CCC(OC2=C=CSC2)O1; ΔE 56.5 ± 0.9 kcal/mol, barrier 75.0 ± 0.9 kcal/mol

Reactions of O=CC=C1COC1
1. O/C=C\C1=COC1; ΔE 6.8 ± 0.3 kcal/mol, barrier 34.9 ± 0.3 kcal/mol
2. C1=C[C@H]2CO[C@H]2O1; ΔE -9.7 ± 0.3 kcal/mol, barrier 56.7 ± 0.3 kcal/mol

Reactions of C=C=C(C=C)OCCF
1. C=C1CC=C1OCCF; ΔE -6.9 ± 0.6 kcal/mol, barrier 36.4 ± 0.6 kcal/mol
2. C#C/C(=C\C)OCCF; ΔE 0.4 ± 0.6 kcal/mol, barrier 46.6 ± 0.6 kcal/mol
3. C=CC(=O)C=C.C=CF; ΔE -7.6 ± 0.6 kcal/mol, barrier 49.4 ± 0.6 kcal/mol
4. C=CC#CC.O=CCF; ΔE 6.9 ± 0.6 kcal/mol, barrier 50.4 ± 0.6 kcal/mol
5. C#C.CC#COCCF; ΔE 49.9 ± 0.6 kcal/mol, barrier 77.3 ± 0.6 kcal/mol

Reactions of C/C=N/C(=O)C[Si](C)(C)C
1. C/C=N/C(O)=C/[Si](C)(C)C; ΔE 14.2 ± 0.7 kcal/mol, barrier 63.6 ± 0.7 kcal/mol
2. C=CNC(=O)C[Si](C)(C)C; ΔE -5.0 ± 0.7 kcal/mol, barrier 67.5 ± 0.7 kcal/mol
3. CC/N=C1/OC1[Si](C)(C)C; ΔE 40.2 ± 0.7 kcal/mol, barrier 73.4 ± 0.7 kcal/mol

Reactions of C=CN(C)CC(C=O)OC
1. C/C=[N+](/C)C/C(=C\[O-])OC; ΔE 31.3 ± 0.7 kcal/mol, barrier 40.1 ± 0.7 kcal/mol
2. COC1=COC(C)N(C)C1; ΔE -8.4 ± 0.7 kcal/mol, barrier 53.3 ± 0.7 kcal/mol
3. C/C=N\C.C=C(C=O)OC; ΔE 11.8 ± 0.7 kcal/mol, barrier 54.0 ± 0.7 kcal/mol
4. C=CN(C)CC=C=O.CO; ΔE 14.3 ± 0.7 kcal/mol, barrier 82.6 ± 0.7 kcal/mol

Reactions of N#Cc1ccc(CC(=O)/N=C/C(F)F)cc1
1. N#CC1=CC=C2CC3=N[C@H](C(F)F)[C@H]1[C@H]2O3; ΔE 54.2 ± 1.1 kcal/mol, barrier 88.1 ± 1.1 kcal/mol

Reactions of C=COC.c1ccccc1
1. CO[C@H]1C[C@@H]2C=C[C@H]1C=C2; ΔE 5.3 ± 0.4 kcal/mol, barrier 39.7 ± 0.4 kcal/mol
2. CO/C=C\C1C=CCC=C1; ΔE 13.7 ± 0.4 kcal/mol, barrier 64.6 ± 0.4 kcal/mol
3. C=C(OC)C1C=CCC=C1; ΔE 9.0 ± 0.5 kcal/mol, barrier 68.9 ± 0.5 kcal/mol

Reactions of CC(=O)/N=C\c1ccc(C)cc1
1. CC1=CC2OC(C)=NC=C2C=C1; ΔE 22.7 ± 0.8 kcal/mol, barrier 35.8 ± 0.8 kcal/mol